Computed reactant, transition state and product (gas phase, no zero-point energy; from a machine-learned potential, ±0.4 kcal/mol)

OC1(P)CC1 → O.P=C1CC1 (loss of water)

Reactant (Å):
O 1.58 0.01 -0.20
C 0.19 -0.07 -0.01
P -0.59 -1.73 0.08
C -0.34 0.99 0.90
C -0.64 1.05 -0.58
H 1.78 -0.40 -1.04
H -0.03 -2.24 -1.12
H 0.39 -2.33 0.91
H 0.40 1.68 1.27
H -1.15 0.75 1.57
H -1.64 0.84 -0.91
H -0.09 1.78 -1.16

Transition state (Å), 57.9 kcal/mol above it:
O 1.42 -0.44 -0.52
C -0.09 -0.24 -0.06
P -0.72 -1.94 -0.14
C -0.24 0.88 0.90
C -0.67 1.05 -0.55
H 1.50 -0.11 -1.43
H 1.12 -1.51 -0.60
H -0.34 -2.24 1.20
H 0.65 1.40 1.21
H -1.00 0.76 1.65
H -1.72 1.04 -0.80
H -0.05 1.70 -1.15

Product (Å), at 14.5 kcal/mol:
O 2.17 0.09 -0.82
C -0.82 -0.42 0.11
P -0.94 -2.05 -0.19
C -0.49 0.73 0.96
C -1.03 0.93 -0.44
H 2.88 -0.24 -1.38
H 1.54 -0.63 -0.78
H -0.46 -2.48 1.08
H 0.55 0.94 1.12
H -1.15 0.94 1.80
H -2.05 1.27 -0.56
H -0.33 1.27 -1.19

Bond lengths, start to saddle to product (Å; atoms in order): O1–C2 1.40, 1.59, 3.18; P3–H7 1.42, 1.95, 2.92; O1–H7 2.90, 1.11, 0.96